Calculated reaction energies (electronic energies, gas phase; reactants and products apart; closed-shell steps only; from a machine-learned potential)

product, reaction energy (kcal/mol)

**B/C(C#CCl)=C(/O)F**
BC(=C=CCl)C(=O)F	-15.5 ± 0.6
BC(=C=O)C#CCl.F	5.4 ± 0.6

**C/C=C/C(C)C.FCOC(F)Br**
CC(C)[C@H](CF)[C@H](C)O[C@@H](F)Br	-20.1 ± 0.8
CC(C)C[C@H](C)[C@H](F)O[C@@H](F)Br	-27.7 ± 0.8

**C=C=C=C1CCCOC1**
CC#CC1=COCCC1	-17.3 ± 0.4
C=C=CC(=C)CCC=O	-9.7 ± 0.4
CC#CC1=CCCOC1	-13.1 ± 0.4
CC#C[C@]12COC[C@H]1C2	-3.5 ± 0.4
C=C=C=C(CO)CC=C	12.4 ± 0.4

**NC(=O)C1=C=CC=C1**
O=C1NC2C=CC=C12	-37.1 ± 2.1
N=C(O)C1=C=CC=C1	10.8 ± 2.1
C1=C=CCC=1.N=C=O	42.2 ± 2.1

**C/C=C1\NN1C.C=CSSCC**
CCSS[C@H](C)[C@@H](C)C1=NN1C	-27.6 ± 0.8

**C#CCCNP.CN=C=NS**
C=N/C(=N\S)C(=C)CCNP	-42.1 ± 0.8
C/N=C/N(S)C=C=CCNP	-20.5 ± 0.8

**N#CC(=O)OC1CN1**
C1=NC1.N#CC(=O)O	23.4 ± 0.6
N#CC(=O)OCC=N	-14.8 ± 0.6
C1=CN1.N#CC(=O)O	56.8 ± 0.6
N=C1C(=O)OC2CN12	-7.0 ± 0.6
C=NCOC(=O)C#N	-11.0 ± 0.6

**CCOC(=O)CN(C)O**
CCOC1(O)CN(C)O1	24.2 ± 0.6
C=C.CN(O)CC(=O)O	18.5 ± 0.6
CCOC(=O)/C=N/C.O	-20.1 ± 0.6
C=NCC(=O)OCC.O	-18.2 ± 0.6
C=[N+]([O-])CC(O)OCC	23.4 ± 0.6
CCO/C(O)=C/N(C)O	27.5 ± 0.6